Calculated reaction energies (gas phase, no zero-point energy; products apart; from a machine-learned potential, ±0.6 kcal/mol)

Reactions of CSN(C[SiH3])C(C)C

| product | reaction energy (kcal/mol) | kind |
|---|---|---|
| C=S.CC(C)NC[SiH3] | 17.9 |  |
| CC(C)/N=C\[SiH3].CS | 9.8 | loss of methanethiol |
| C=CC.CSNC[SiH3] | 20.6 | loss of propene |